Isomers, calculated energies in kcal/mol (gas phase, electronic energies; best shapes found; ±0.5 kcal/mol)

| isomer | energy |
|---|---|
| CC1=CCN=N1 | 0 |
| CC1=NN2CC12 | 42 |
| CC1=CN2CN12 | 54 |